[1,2] shift of a group, calculated reaction energy (gas phase, electronic energies; closed-shell steps only; machine-learned potential)

reaction energy in kJ/mol
- Cl[BH-]1C=[O+]CCC1 → ClBC1CCCO1: -59 ± 2
- CC/C=C/C([O-])(O)OC → CC[CH-]C(O)C(=O)OC: 95 ± 2
- C[C@@]12OC(=O)C(=S)[C@@H]1OS2 → CC12OC(=O)C(=S)C1S2=O: -26 ± 3
- O=C1NCC1[N+](=O)[O-] → O=NOC1CNC1=O: 3 ± 2
- CP(C)[C@@H]1NC(=O)[C@H]1[N+](=O)[O-] → CP(C)[C@@H]1NC(=O)[C@H]1ON=O: 2 ± 3
- C[C@@H]1S[C@]1(F)Cl → CC1[C-](Cl)[S+]1F: 186 ± 2